Reactions found by calculation (electronic energies, gas phase; products apart; closed-shell steps only)

reactant: FC/[CH:1]=C1/CC[CH2:2]N=N1
product: FC[CH2:1]C1=NN=[CH:2]CC1
bonds: broken C2–H3; formed C1–H3
barrier: 59.6 ± 0.8 kcal/mol
reaction energy: -11.1 ± 0.6 kcal/mol

reactant: C1CN=N/C(=[CH:3]\[CH2:2][F:1])C1
product: C1CN=NC(=[C:3]=[CH2:2])C1.[FH:1]
bonds: broken F1–C2, C3–H4; formed F1–H4
barrier: 74.5 ± 0.6 kcal/mol
reaction energy: 24.8 ± 0.6 kcal/mol

reactant: FC/[CH:1]=C1/CCC[N:2]=N1
product: FC[CH:1]1C2=N[N:2]1CCC2
bonds: formed C1–N2
barrier: 74.9 ± 0.7 kcal/mol
reaction energy: 54.6 ± 0.6 kcal/mol

reactant: F[CH2:1]/C=C1/CCC[N:2]=N1
product: F/[CH:1]=C\C1=N[NH:2]CCC1
bonds: broken C1–H3; formed N2–H3
barrier: 88.7 ± 0.8 kcal/mol
reaction energy: -10.7 ± 0.6 kcal/mol

reactant: C([C@@H:3]1OCC[C@@H:2]1[CH3:1])=[O:4]
product: C(=[CH:3]\OCC[CH:2]=[CH2:1])/[OH:4]
bonds: broken C1–H5, C2–C3; formed O4–H5
barrier: 57.3 ± 0.3 kcal/mol
reaction energy: 29.0 ± 0.3 kcal/mol

reactant: C[C@H]1C[CH2:1][O:2][C@H:3]1C=[O:4]
product: CC(C[CH:1]=[O:2])/[CH:3]=C\[OH:4]
bonds: broken C1–H5, O2–C3; formed O4–H5
barrier: 60.1 ± 0.3 kcal/mol
reaction energy: 1.0 ± 0.3 kcal/mol

reactant: C[C@H:1]1[CH2:2]CO[C@H:3]1C=[O:4]
product: C/[CH:1]=[CH:2]/CO/[CH:3]=C\[OH:4]
bonds: broken C1–C3, C2–H5; formed O4–H5
barrier: 65.9 ± 0.3 kcal/mol
reaction energy: 23.5 ± 0.3 kcal/mol

reactant: C[C@H]1CCO[C@H:1]1C=[O:2]
product: CC1CCO/[C:1]1=C/[OH:2]
bonds: broken C1–H3; formed O2–H3
barrier: 70.7 ± 0.3 kcal/mol
reaction energy: 6.6 ± 0.3 kcal/mol

reactant: C[C@H]1CC[O:1][C@H:2]1[CH:3]=O
product: CC(CC[OH:1])[CH:2]=[C:3]=O
bonds: broken O1–C2, C3–H4; formed O1–H4
barrier: 79.2 ± 0.3 kcal/mol
reaction energy: 8.8 ± 0.3 kcal/mol

reactant: C[C@@H]1[C@H](C=O)[O:3][CH2:2][CH2:1]1
product: C[C@H]([C@H](C=O)[OH:3])[CH:1]=[CH2:2]
bonds: broken C1–H4, C2–O3; formed O3–H4
barrier: 84.2 ± 0.3 kcal/mol
reaction energy: 6.3 ± 0.3 kcal/mol

reactant: O/[N:1]=C(/N1SS1)[S:2][N:3]=[S:4]
product: O[N:1](C(N1SS1)=[S:2])[S:4]#[N:3]
bonds: broken S2–N3; formed N1–S4
barrier: 14.3 ± 2.1 kcal/mol
reaction energy: 5.0 ± 2.1 kcal/mol

reactant: S=[N:2]S/C(=N\[OH:1])N1SS1
product: [S-][NH:2]SC(N=[O:1])=[N+]1SS1
bonds: broken O1–H3; formed N2–H3
barrier: 27.2 ± 2.1 kcal/mol
reaction energy: 22.1 ± 2.1 kcal/mol

reactant: O/N=C(\SN=S)[N:1]1S[S:2]1
product: O/N=C(\SN=S)[N:1]=S=[S:2]
bonds: broken N1–S2
barrier: 33.0 ± 2.2 kcal/mol
reaction energy: -18.2 ± 2.2 kcal/mol

reactant: N(=C(/S[N:2]=[S:3])N1SS1)/[OH:1]
product: N1=C(N2SS2)S[NH:2][S:3][O:1]1
bonds: broken O1–H4; formed O1–S3, N2–H4
barrier: 46.8 ± 2.1 kcal/mol
reaction energy: -8.4 ± 2.1 kcal/mol